Easiest reactions found, calculated (gas phase, no zero-point energy; machine-learned potential, ±3 kJ/mol)

Reactant: C=C1SC(C)=C1C#CCl
Product: C=C=C(C#CCl)C(C)=S
Barrier: 140 kJ/mol
Reaction energy: +59 kJ/mol

Reactant: C=C1SC(C)=C1C#CCl
Product: C#CSC(C)=C=C=CCl
Barrier: 275 kJ/mol
Reaction energy: +104 kJ/mol